Partners for NCCC(=O)Cl: lowest calculated barriers found (gas phase, no zero-point energy; relative to separate molecules; products apart, ions in contact; machine-learned potential)

barrier and reaction energy in kcal/mol
dimethylborane → CB(C)Cl.NCCC=O   10.3 ± 0.6   -27.5 ± 0.6
ozone → [NH2+]=CCC(=O)Cl.[O-]OO   16.5 ± 2.1   8.1 ± 2.1
hydroxyborane → NCCC(Cl)OBO   19.7 ± 0.6   -44.2 ± 0.6
1-methoxybutadiene → CO[C@@H]1C=CC[C@](Cl)(CCN)O1   23.1 ± 0.8   -17.7 ± 0.8
methylamine → CNC(O)(Cl)CCN   27.7 ± 0.6   -9.7 ± 0.6
1,3-butadiene → NCCC1(Cl)CC=CCO1   31.5 ± 0.7   -16.6 ± 0.7
hydrazine → NCCC(O)(Cl)NN   34.6 ± 0.6   -13.3 ± 0.6
methyl vinyl ether → COC(Cl)CC(=O)CCN   35.4 ± 0.7   -18.8 ± 0.7
silane → NCCC(Cl)O[SiH3]   39.4 ± 0.5   -33.1 ± 0.5
hydrogen cyanide → N=CO/C(Cl)=C/CN   45.4 ± 0.6   14.4 ± 0.6
isoprene → C=C(C)CCO/C(Cl)=C/CN   50.1 ± 0.8   10.0 ± 0.8